Isomers by computed energy, kJ/mol (gas phase, electronic energies; best shapes found; ±1.3 kJ/mol)

CC1=C[C@@H]2CC[C@H]1C2 < CCC1=C(C)C=CC1 < CCC1C=CC=C1C < CCC1=CC=CC1C ≈ CCC1C=CC(C)=C1 < CCC1(C)C=CC=C1
0, 7, 14, 15, 15, 24